Isomers, calculated energies in eV (gas phase, electronic energies; best shapes found; from a machine-learned potential)

N=C1O[C@H]2CC[C@@H]1C2  0.00
C=CCCCN=C=O  0.37 ± 0.02
N#COC1CCCC1  0.67 ± 0.02

C=CC1(O)B(N)NCCC1=C  0.00
C=CC(O)(B(N)N=C)C(=C)C  1.06 ± 0.03
C=NB(N)[C@]1(O)C(=C)C[C@H]1C  1.09 ± 0.03

COC1C=NC=C1Cl  0.00
CO/C=C1\NC=C1Cl  1.16 ± 0.02
CO[C@H]1[C@H]2N=C[C@@]12Cl  1.80 ± 0.02
CO[C@H]1C#[N+][CH-][C@H]1Cl  2.75 ± 0.09

CN=C=C=CN  0.00
CNC#CC=N  0.10 ± 0.02
CN1C=C1C=N  1.62 ± 0.02

CC1CCNSC1=O  0.00
CC(CC=N)C(O)=S  0.14 ± 0.02
CC1=C(O)SNCC1  0.57 ± 0.02
CC1CC[NH+]([S-])C1=O  0.63 ± 0.02
CC(=C=O)CCNS  1.29 ± 0.02

CC1=C(N)OC(=O)C(C)C1  0.00
C/C(=C/C(C)C=O)C(N)=O  0.28 ± 0.03
CC(=C=O)CC(C)C(N)=O  0.36 ± 0.03
CC1=C(N)OC(O)=C(C)C1  0.81 ± 0.03